Lowest calculated barriers found (gas phase, electronic energies; relative to the pair in contact; products in contact; closed-shell steps only; from a machine-learned potential, ±0.6 kcal/mol)

CO.FC1=[C-]C1

| product | barrier (kcal/mol) | reaction energy (kcal/mol) |
|---|---|---|
| [CH-]=C(F)COC | 38.4 | -20.7 |


C=S(=O)([O-])CC(=O)SC.N

| product | barrier (kcal/mol) | reaction energy (kcal/mol) |
|---|---|---|
| CSC(=O)CS(=O)[O-].[CH2-][NH3+] | 64.4 | 48.3 |